[1,5] hydrogen shift, calculated (electronic energies, gas phase; closed-shell steps only; from a machine-learned potential)

reaction energy in kJ/mol
- C/N=C/C1=CC1(C)C → C=N/C=C1\CC1(C)C: -59 ± 2
- CP(C)C=C=CC#N → CP(C)C#CC=C=N: +89 ± 2
- NC1=COC/C1=C\NO → NC1=C(/C=N/O)COC1: -71 ± 3
- C[Si](C)(C)C=C=Cc1ccncc1 → C[Si](C)(C)C#C/C=C1/C=CN=CC1: +89 ± 4
- CN(C)C=C=CS → C[NH+](C)C=C=C[S-]: +103 ± 2
- C/C=C1\C=CSS1 → C=CC1=CCSS1: +17 ± 2
- N=C=CC1=C(O)OCC1 → N#C/C=C1/CCOC1O: -90 ± 3
- NCC=C=CC=O → NCC#C/C=C\O: +19 ± 2
- CC(=C=C=O)C1=C(Br)C1 → C/C(C=C=O)=C1C=C/1Br: -14 ± 3
- COC(=O)C=C=CC(C)=O → CO/C(O)=C/C#CC(C)=O: +83 ± 2